Loss of acetone: 4 computed examples (gas phase, electronic energies; products apart; from a machine-learned potential, ±0.03 eV)

barrier, reaction energy in eV
- C=C(C)OC1CNCN1 → C1=NCNC1.CC(C)=O: 1.37, 0.04
- CN(C#CBr)C(C)(C)O → CC(C)=O.CN=C=CBr: 1.39, -0.28
- C=C(C)OC1CNCN1 → C1=CNCN1.CC(C)=O: 1.86, 0.40
- CN(C#CBr)C(C)(C)O → CC(C)=O.CNC#CBr: 2.00, 0.50